[R]N1C(=O)CC(=O)NC1=O: calculated barriers against R (gas phase, no zero-point energy; closed-shell steps only; lowest routes found; ±0.04 eV)

R = formyl: O=CN1C(=O)CC(=O)NC1=O → CC(=O)N(C=O)C(=O)N=C=O

barrier, eV
O=C1CC(=O)N(CF)C(=O)N1 → CC(=O)N(CF)C(=O)N=C=O: 4.89
O=C1CC(=O)N(Br)C(=O)N1 → CC(=O)N(Br)C(=O)N=C=O: 4.88
O=C1CC(=O)N(CCl)C(=O)N1 → CC(=O)N(CCl)C(=O)N=C=O: 4.89
C=C(C)N1C(=O)CC(=O)NC1=O → C=C(C)N(C(C)=O)C(=O)N=C=O: 4.90
C[Si](C)(C)N1C(=O)CC(=O)NC1=O → CC(=O)N(C(=O)N=C=O)[Si](C)(C)C: 4.90
O=C1CC(=O)N(Cc2ccccc2)C(=O)N1 → CC(=O)N(Cc1ccccc1)C(=O)N=C=O: 4.89
O=C(O)CN1C(=O)CC(=O)NC1=O → CC(=O)N(CC(=O)O)C(=O)N=C=O: 4.98
CN1C(=O)CC(=O)NC1=O → CC(=O)N(C)C(=O)N=C=O: 4.91
NN1C(=O)CC(=O)NC1=O → CC(=O)N(N)C(=O)N=C=O: 4.89
O=C1CC(=O)N(c2ccco2)C(=O)N1 → CC(=O)N(C(=O)N=C=O)c1ccco1: 4.89
CP(C)N1C(=O)CC(=O)NC1=O → CC(=O)N(C(=O)N=C=O)P(C)C: 4.84
N#CN1C(=O)CC(=O)NC1=O → CC(=O)N(C#N)C(=O)N=C=O: 4.88
COc1ccc(N2C(=O)CC(=O)NC2=O)cc1 → COc1ccc(N(C(C)=O)C(=O)N=C=O)cc1: 4.88
COCN1C(=O)CC(=O)NC1=O → COCN(C(C)=O)C(=O)N=C=O: 4.92
O=C1CC(=O)N(S)C(=O)N1 → CC(=O)N(S)C(=O)N=C=O: 4.90
CC(C)(C)N1C(=O)CC(=O)NC1=O → CC(=O)N(C(=O)N=C=O)C(C)(C)C: 4.80
CCN1C(=O)CC(=O)NC1=O → CCN(C(C)=O)C(=O)N=C=O: 4.91
O=C1CC(=O)N(CO)C(=O)N1 → CC(=O)N(CO)C(=O)N=C=O: 4.91
C#CN1C(=O)CC(=O)NC1=O → C#CN(C(C)=O)C(=O)N=C=O: 4.88
O=C1CC(=O)N([SiH3])C(=O)N1 → CC(=O)N([SiH3])C(=O)N=C=O: 4.89
O=C1CC(=O)N(B(O)O)C(=O)N1 → CC(=O)N(B(O)O)C(=O)N=C=O: 5.02
N#CCN1C(=O)CC(=O)NC1=O → CC(=O)N(CC#N)C(=O)N=C=O: 4.92
COC(=O)N1C(=O)CC(=O)NC1=O → COC(=O)N(C(C)=O)C(=O)N=C=O: 4.88
O=C1CC(=O)N(C(F)F)C(=O)N1 → CC(=O)N(C(=O)N=C=O)C(F)F: 4.87
O=C1CC(=O)N(Cl)C(=O)N1 → CC(=O)N(Cl)C(=O)N=C=O: 4.88
O=CN1C(=O)CC(=O)NC1=O → CC(=O)N(C=O)C(=O)N=C=O: 4.84
CN(C)N1C(=O)CC(=O)NC1=O → CC(=O)N(C(=O)N=C=O)N(C)C: 4.86
O=C1CC(=O)N(C2CCC2)C(=O)N1 → CC(=O)N(C(=O)N=C=O)C1CCC1: 4.89
C=CCN1C(=O)CC(=O)NC1=O → C=CCN(C(C)=O)C(=O)N=C=O: 4.89